Isomers, calculated energies in kJ/mol (gas phase, electronic energies; best shapes found; machine-learned potential, ±3 kJ/mol)

isomer,energy
CCNC(C)CC(=O)F,0
C/C=N/[C@@H](C)C[C@@H](O)F,34
CCN1O[C@@H](F)C[C@@H]1C,162

isomer,energy
CCB(CC)N(C)C,0
CCC(C)BN(C)C,24
C=[N+](C)[BH-](CC)CC,133